Computed reactant, transition state and product (electronic energies, gas phase; ±0.02 eV)

C/N=C(/NC)OC → CN=C=NC.CO (loss of methanol)

17
reactant, positions in Å
C 0.048 -2.058 0.664
N -0.674 -0.836 0.367
C -0.107 0.053 -0.334
N -0.706 1.250 -0.627
C -2.123 1.402 -0.367
O 1.146 -0.025 -0.897
C 2.189 0.255 0.035
H 0.877 -2.250 -0.019
H -0.646 -2.893 0.610
H 0.433 -2.027 1.685
H -0.344 1.679 -1.460
H -2.428 2.396 -0.685
H -2.309 1.297 0.698
H -2.720 0.650 -0.885
H 2.198 -0.477 0.842
H 3.120 0.196 -0.520
H 2.069 1.255 0.451

17
transition state, 2.34 eV above the reactant
C 0.085 -2.183 0.766
N -0.672 -0.957 0.666
C -0.409 -0.023 -0.101
N -0.812 1.104 -0.616
C -2.193 1.520 -0.479
O 1.068 0.086 -0.936
C 2.144 0.426 -0.061
H 0.890 -2.228 0.029
H -0.577 -3.032 0.604
H 0.508 -2.280 1.765
H 0.391 1.002 -1.209
H -2.320 2.475 -0.981
H -2.465 1.640 0.570
H -2.875 0.795 -0.927
H 2.347 -0.413 0.599
H 3.024 0.633 -0.666
H 1.885 1.303 0.533

17
product, 0.67 eV relative to the reactant
C -0.372 -1.817 1.450
N -0.622 -0.381 1.513
C -0.850 0.323 0.547
N -0.929 1.132 -0.370
C -2.177 1.595 -0.961
O 1.497 -0.441 -1.240
C 2.550 0.062 -0.437
H 0.080 -2.097 0.499
H -1.307 -2.357 1.589
H 0.298 -2.082 2.262
H 0.799 0.221 -1.244
H -2.160 2.681 -0.999
H -3.050 1.272 -0.396
H -2.253 1.221 -1.980
H 3.303 -0.718 -0.364
H 3.010 0.946 -0.881
H 2.207 0.311 0.570

Changing bonds at start, saddle and product (Å; atoms numbered as listed): C3-O6 1.38, 1.70, 3.05; N4-H11 1.00, 1.35, 2.14; O6-H11 2.33, 1.17, 0.96